Computed reactions and their energies (gas phase, no zero-point energy; relative to separate molecules; products apart, ions in contact; closed-shell steps only; from a machine-learned potential, ±3 kJ/mol)

**CC1=C(NS)C1.N#CC(Cl)=C=O**

| product | reaction energy (kJ/mol) | kind |
|---|---|---|
| CC1=CC/1=[NH+]/S.N#C/C(Cl)=C/[O-] | -46 | hydrogen transfer between molecules |
| C=C1CC1(NS)C(=N)C(Cl)=C=O | -109 | addition |

---

**NCC#CC#CC#CO**

| product | reaction energy (kJ/mol) | kind |
|---|---|---|
| C#CC#CC#CO.C=N | 107 |  |
| OC#CC=C=C=C1CN1 | 99 |  |
| OC#CC#C/C=C1\CN1 | 41 |  |